Ring opening, calculated (electronic energies, gas phase; closed-shell steps only)

reaction energy, barrier in kJ/mol
CON1C=C(O)C1NO → CO/N=C/C(O)=C/NO: -104 ± 3, 61 ± 3
CC1=C2NCN2CC1 → C=[NH+]C1=C(C)CC[N-]1: 61 ± 9, 144 ± 9
C=CC1NO1 → C=C/C=[NH+]/[O-]: -45 ± 1, 172 ± 9
CCP1CC(Cl)=C1Br → C=C(Cl)/C(Br)=P/CC: 32 ± 2, 119 ± 2
CC#CC1=C(C)NCN=C1 → C=N/C=C(/C#CC)C(C)=N: 83 ± 3, 122 ± 3
CO[C@@]1(F)C[C@]2(C)NC1=NS2 → COC1(F)CC(C)=[NH+]/C1=N\[S-]: -95 ± 3, 39 ± 3
CC[C@@]1(CN)O[C@@H]1Cl → CC/C(CN)=[O+]/[CH-]Cl: 206 ± 2, 244 ± 9
O=c1socc1F → O=C=C(F)/C=[O+]\[S-]: 275 ± 2, 303 ± 2
CC1NCN1C(=O)S → C=[NH+]C(C)/N=C(/[O-])S: 100 ± 2, 178 ± 2
N#CC(=O)OC1=CN2NC=C12 → N#CC(=O)OC1=C(C=N)N=C1: -135 ± 3, 60 ± 3
OC1=NC(O)C1 → C=C(O)/N=C\O: -25 ± 2, 172 ± 2
CC[C@@H]1C=C[C@]1(C)Cl → CC/C=C\C=C(/C)Cl: -39 ± 2, 155 ± 2
NC1=C(F)CO1 → C=C(F)C(N)=O: -206 ± 2, 92 ± 2
CO[C@@]1(F)C[C@]2(C)NC1=NS2 → COC1(F)CC(C)=S=NC1=N: -125 ± 3, 191 ± 9
OCC1C=C(O)P1CF → OC/C=C\C(O)=P/CF: 20 ± 3, 153 ± 3